Lowest calculated barriers found (gas phase, electronic energies; relative to separate molecules)

CSC1=CCC1.Cl

| product | reaction energy (kJ/mol) | barrier (kJ/mol) |
|---|---|---|
| CSC1(Cl)CCC1 | -84 ± 2 | 78 ± 2 |
| C/C=C(\CCl)SC | -90 ± 2 | 270 ± 2 |

CCC(O)=C=C1[BH2-]SC1=[NH2+]

| product | reaction energy (kJ/mol) | barrier (kJ/mol) |
|---|---|---|
| CCC(=O)/C=C1/[BH2-]SC1=[NH2+] | -113 ± 3 | 219 ± 3 |
| CCC(=O)C#C[BH2-]SC=[NH2+] | -13 ± 3 | 240 ± 3 |
| C/C=C(/O)C#C[BH2-]SC=[NH2+] | 33 ± 3 | 279 ± 3 |

[O-]c1coc[nH+]1

| product | reaction energy (kJ/mol) | barrier (kJ/mol) |
|---|---|---|
| Oc1cocn1 | -76 ± 2 | 150 ± 2 |
| O=C=CNC=O | -35 ± 2 | 243 ± 9 |
| C=NC(=O)C=O | -3 ± 2 | 252 ± 2 |